[1,4] hydrogen shift, calculated (gas phase, electronic energies; closed-shell steps only; ±0.5 kcal/mol)

(barrier; kcal/mol)
- C=C(P)C1=NCC1 → C=C([PH-])C1=[NH+]CC1: 35.7
- CNC1OSN=C1C → CNC1=C(C)N=[SH]O1: 49.2
- CS(=O)C1=CC2CCC1C2 → C=S(=O)=C1C[C@H]2CC[C@@H]1C2: 67.6
- O=C1BN=NCC1 → OC1=[BH-]N=[N+]=CC1: 49.2
- CC(=C=CN)PO → CC(/C=C/N)=[PH+]/[O-]: 30.8
- FC#COCC(F)=S → FC=C=[O+]/C=C(\F)[S-]: 50.2